Reactions found by calculation (gas phase, electronic energies; products apart; ±0.7 kcal/mol)

CC1C(=O)C(=C/[CH2:2]F)/C1=[CH:1]/C>>CC1C(=O)C(/C=[CH:2]/F)=C1[CH2:1]C
broken C2–H3; formed C1–H3
activation energy 37.5 kcal/mol; energy change -6.4 kcal/mol

CC1C(=O)C(=C/[CH2:2]F)/C1=[CH:1]/C>>CC1C(=O)C(/C=[CH:2]\F)=C1[CH2:1]C
broken C2–H3; formed C1–H3
activation energy 41.4 kcal/mol; energy change -5.1 kcal/mol

CC1C(=O)C(=[CH:2]/CF)/C1=[CH:1]/C>>C[C@H]1C(=O)C2=C1[C@H:1](C)[C@@H:2]2CF
formed C1–C2
activation energy 63.7 kcal/mol; energy change 34.7 kcal/mol

C/[CH:1]=[C:2]1/C(=C\CF)C(=O)[CH:3]1C>>C[C@@H:1]1[C@@H:2]2/C(=C\CF)C(=O)[C@:3]12C
broken C3–H4; formed C1–C3, C2–H4
activation energy 67.6 kcal/mol; energy change 6.5 kcal/mol

FC(C1=C([OH:2])CC1)=[O:1]>>F/C(=C1\CCC1=[O:2])[OH:1]
broken O2–H3; formed O1–H3
activation energy 13.0 kcal/mol; energy change 8.7 kcal/mol

O=[C:1](C1=C([OH:3])CC1)[F:2]>>O=[C:1]=C1CCC1=[O:3].[FH:2]
broken C1–F2, O3–H4; formed F2–H4
activation energy 18.7 kcal/mol; energy change 21.0 kcal/mol

O=C(F)C1=[C:1]([OH:2])[CH2:3]C1>>O=C(F)C(C[CH3:3])=[C:1]=[O:2]
broken C1–C3, O2–H4; formed C3–H4
activation energy 78.4 kcal/mol; energy change -10.2 kcal/mol

OC1=C(C(F)=[O:1])C[CH2:2]1>>OC1=[CH:2]C/C1=C(/F)[OH:1]
broken C2–H3; formed O1–H3
activation energy 88.5 kcal/mol; energy change 33.0 kcal/mol